Lowest calculated barriers found (gas phase, electronic energies; reactants and products apart; closed-shell steps only; from a machine-learned potential)

Reactions of CC(=S)[C@H]1C[C@@H](S)[C@@]1(Cl)S[SiH3]

| product | barrier (kcal/mol) | reaction energy (kcal/mol) | kind |
|---|---|---|---|
| C=C(S)[C@H]1C[C@@H](S)[C@@]1(Cl)S[SiH3] | 64.9 ± 0.8 | 7.7 ± 0.8 | [1,3] hydrogen shift |
| CC(=S)[C@@H](CC=S)[C@H](Cl)S[SiH3] | 65.5 ± 0.8 | 1.5 ± 0.8 |  |
| CC(=S)[C@@H](C)[C@@](Cl)(C=S)S[SiH3] | 70.4 ± 0.8 | 3.9 ± 0.8 |  |
| CC(=S)[C@H]1C=C[C@@]1(Cl)S[SiH3].S | 81.6 ± 2.2 | 26.9 ± 0.8 | loss of hydrogen sulfide |

Reactions of CNNC1(O)C=CC=C1N

| product | barrier (kcal/mol) | reaction energy (kcal/mol) | kind |
|---|---|---|---|
| CNNC1=CC=CC1(N)O | 38.7 ± 0.8 | -1.2 ± 0.7 | [1,5] shift of a group |
| CNNC1C=CC(N)=C1O | 47.6 ± 0.7 | 1.2 ± 0.7 | [1,5] shift of a group |
| CNNC1(O)CC=CC1=N | 51.5 ± 0.7 | -9.0 ± 0.7 |  |
| CNN.NC1=CC=CC1=O | 69.9 ± 0.7 | 9.8 ± 0.7 |  |

Reactions of NOP1CC(O)(Cl)CO1

| product | barrier (kcal/mol) | reaction energy (kcal/mol) | kind |
|---|---|---|---|
| Cl.NOP1CC(=O)CO1 | 34.6 ± 0.6 | 7.0 ± 0.6 | loss of hydrogen chloride |
| Cl.NOP1C=C(O)CO1 | 44.9 ± 0.6 | 18.0 ± 0.6 | loss of hydrogen chloride |
| Cl.NOP1CC(O)=CO1 | 47.6 ± 0.6 | 21.7 ± 0.6 | loss of hydrogen chloride |
| NOP1C=C(Cl)CO1.O | 70.8 ± 0.6 | 14.7 ± 0.6 | loss of water |

Reactions of N#CC1(F)CCCC1=S

| product | barrier (kcal/mol) | reaction energy (kcal/mol) | kind |
|---|---|---|---|
| F.N#CC1=CCCC1=S | 59.7 ± 0.6 | -1.1 ± 0.6 | loss of hydrogen fluoride |
| N#CC1(F)CCC=C1S | 62.7 ± 0.6 | -2.6 ± 0.6 | [1,3] hydrogen shift |

Reactions of CC(C)=C(Br)N(C=O)CN

| product | barrier (kcal/mol) | reaction energy (kcal/mol) | kind |
|---|---|---|---|
| C=N.CC(C)=C(Br)/N=C/O | 38.3 ± 0.7 | 29.6 ± 0.7 |  |
| C=N.CC(C)=C(Br)/N=C\O | 50.1 ± 0.7 | 33.0 ± 0.7 |  |
| C=N.CC(C)/C(Br)=N\C=O | 55.2 ± 0.7 | 28.5 ± 0.7 |  |
| C=N.CC(C)=C(Br)NC=O | 59.3 ± 0.8 | 23.3 ± 0.7 |  |
| CC(C)=C(Br)N1CNC1O | 67.2 ± 0.7 | 25.4 ± 0.7 |  |
| CC(C)=C(Br)NCN.[C-]#[O+] | 83.3 ± 0.7 | 14.3 ± 0.7 | loss of carbon monoxide |

Reactions of N=C(CSN)OCCO

| product | barrier (kcal/mol) | reaction energy (kcal/mol) | kind |
|---|---|---|---|
| C=CO.NSCC(N)=O | 53.1 ± 0.6 | 1.7 ± 0.6 |  |
| N#CCSN.OCCO | 69.8 ± 0.6 | 14.8 ± 0.6 |  |
| C=O.COC(=N)CSN | 72.1 ± 0.6 | 22.6 ± 0.6 | loss of formaldehyde |
| C=COC(=N)CSN.O | 79.8 ± 0.6 | 16.1 ± 0.6 | loss of water |
| CSN.N=C1OCCO1 | 93.5 ± 0.6 | 11.2 ± 0.6 |  |

Reactions of C=C1CC[C@](C)(CN)[C@H]1NC

| product | barrier (kcal/mol) | reaction energy (kcal/mol) | kind |
|---|---|---|---|
| C=C(CN)CC/C(C)=C/NC | 67.9 ± 0.8 | 14.3 ± 0.8 |  |
| C=C1CC[C@@H](C)[C@H]1NC.C=N | 106.0 ± 0.8 | 24.3 ± 0.8 |  |

Reactions of C=C(Cl)OO.OC1=NCCC1

| product | barrier (kcal/mol) | reaction energy (kcal/mol) | kind |
|---|---|---|---|
| OO[C@H](Cl)C[C@]1(O)CCC=N1 | 40.3 ± 0.8 | -23.8 ± 0.8 | addition |
| OO[C@H](Cl)C[C@@]1(O)CCC=N1 | 40.7 ± 0.8 | -21.5 ± 0.8 | addition |
| C[C@](Cl)(OO)[C@@]1(O)CCC=N1 | 44.6 ± 0.8 | -24.0 ± 0.8 | addition |
| OOC(Cl)COC1=NCCC1 | 58.4 ± 0.8 | -17.0 ± 0.8 | addition |

Reactions of C=CO/C(=N\C)C(C)N(C)C

| product | barrier (kcal/mol) | reaction energy (kcal/mol) | kind |
|---|---|---|---|
| CC=O.CN=C=C(C)N(C)C | 58.7 ± 0.8 | 20.1 ± 0.8 | loss of acetaldehyde |
| C=CO/C(=C/C)NC.C=NC | 61.9 ± 0.8 | 23.1 ± 0.8 |  |
| C#C.CNC(=O)C(C)N(C)C | 68.5 ± 0.8 | 13.8 ± 0.8 | loss of acetylene |
| C=CO/C(NC)=C(\C)N(C)C | 70.4 ± 0.8 | 6.2 ± 0.8 | [1,3] hydrogen shift |
| C/N=C1\O[C@H](C)C[C@@H]1N(C)C | 94.0 ± 0.8 | -23.9 ± 0.8 |  |

Reactions of C=C(Cl)C=O.CCC(Br)C=N

| product | barrier (kcal/mol) | reaction energy (kcal/mol) | kind |
|---|---|---|---|
| CCC(Br)C(=N)C/C(Cl)=C\O | 44.5 ± 0.8 | -17.9 ± 0.8 | addition |
| C[C@H](C/C(Cl)=C\O)[C@@H](Br)C=N | 51.6 ± 0.8 | -15.5 ± 0.8 | addition |
| CCC(Br)(C=N)C/C(Cl)=C\O | 54.2 ± 0.8 | -19.8 ± 0.8 | addition |
| N=CC(Br)CCC/C(Cl)=C\O | 55.7 ± 0.8 | -14.4 ± 0.8 | addition |

Reactions of CC1(C)O[C@H](N)O[C@@H]1F

| product | barrier (kcal/mol) | reaction energy (kcal/mol) | kind |
|---|---|---|---|
| CC(C)(OC=N)C(O)F | 57.4 ± 0.6 | 5.2 ± 0.6 |  |
| CC(C)(O)C(F)OC=N | 59.9 ± 0.6 | 8.7 ± 0.6 |  |

Reactions of N=C1CC(F)N=C1O

| product | barrier (kcal/mol) | reaction energy (kcal/mol) | kind |
|---|---|---|---|
| N=C1CC(F)NC1=O | 44.4 ± 0.6 | -13.3 ± 0.6 | [1,3] hydrogen shift |
| F.N=C1C=CN=C1O | 59.2 ± 0.6 | 18.2 ± 0.6 | loss of hydrogen fluoride |
| F.N=C1CC=NC1=O | 72.4 ± 0.6 | 16.4 ± 0.6 | loss of hydrogen fluoride |
| NC1=C(O)N=C(F)C1 | 86.9 ± 0.6 | 9.4 ± 0.6 | [1,5] hydrogen shift |
| CC(F)/N=C(/O)C#N | 100.0 ± 0.6 | 7.9 ± 0.6 |  |